Computed activation energies (gas phase, no zero-point energy; relative to separate molecules; closed-shell steps only; from a machine-learned potential)

C#C[C:1](CS)([OH:2])[N:3](C)C → C#C[C:1](CS)=[O:2].C[NH:3]C (loss of dimethylamine): broken C1–N3, O2–H4; formed N3–H4; barrier 168 ± 3 kJ/mol

CN(C)[C:2](O)(C#[CH:1])[CH2:3][SH:4] → CN(C)[C:2](O)=C=[CH2:1].[CH2:3]=[S:4] (fragmentation): broken C2–C3, S4–H5; formed C1–H5; barrier 173 ± 3 kJ/mol

CN(C)C(O)(C[SH:3])[C:2]#[CH:1] → CN(C)C1(O)C[S:3][C:2]1=[CH2:1] (rearrangement): broken S3–H4; formed C1–H4, C2–S3; barrier 272 ± 3 kJ/mol

C#C[C:1](O)(N(C)C)[CH2:2][SH:3] → C#C[C:1](O)=[N+](C)C.[CH3:2][S-:3] (fragmentation): broken C1–C2, S3–H4; formed C2–H4; barrier 334 ± 3 kJ/mol

* * *

CO[C:2](S)=[S:3].OCC(O)(Cl)[OH:1] → CO[C:2](S)([O:1]C(O)(Cl)CO)[SH:3] (addition): broken O1–H4; formed O1–C2, H4–S3; barrier 200 ± 3 kJ/mol

* * *

C=C(O)[N:1]1C=C[CH2:2]1 → C=C(O)/[N:1]=C/C=[CH2:2] (ring opening): broken N1–C2; barrier 105 ± 2 kJ/mol

C=C(O)[N:1]1C=C[CH2:2]1 → C=C(O)/[N:1]=C\C=[CH2:2] (ring opening): broken N1–C2; barrier 158 ± 2 kJ/mol

C=[C:1]([OH:2])[N:3]1C=[CH:4]C1 → C1=[N:3]C[CH2:4]1.C=[C:1]=[O:2] (loss of ketene): broken C1–N3, O2–H5; formed C4–H5; barrier 178 ± 2 kJ/mol

C1=CN(C(=[CH2:1])[OH:2])C1 → C1=CN(C([CH3:1])=[O:2])C1 ([1,3] hydrogen shift): broken O2–H3; formed C1–H3; barrier 184 ± 2 kJ/mol

* * *

OCC(O)/C(C=[CH2:1])=C/[NH2:2] → OCC(O)/C(C=[NH:2])=C/[CH3:1] ([1,5] hydrogen shift): broken N2–H3; formed C1–H3; barrier 128 ± 3 kJ/mol

C=C/[C:1](=C\N)[CH:2](CO)[OH:3] → C=C/[CH:1]=C\N.OC[CH:2]=[O:3] (fragmentation): broken C1–C2, O3–H4; formed C1–H4; barrier 272 ± 3 kJ/mol

* * *

C[C@H](C[C@@](C)(OC=O)[N:2]=N)[SH:1] → C[C@H](C[C@@](C)(OC=O)[NH+:2]=N)[S-:1] ([1,5] hydrogen shift): broken S1–H3; formed N2–H3; barrier 146 ± 3 kJ/mol

C[C@@H](S)C[C@@:1](N=N)([CH3:2])[O:3]C=[O:4] → C(=[O:3])[OH:4].CC(S)C[C:1](N=N)=[CH2:2] (loss of formic acid): broken C1–O3, C2–H5; formed O4–H5; barrier 203 ± 3 kJ/mol

C[C@@H](S)C[C@:1](C)(N=[NH:2])[O:3][CH:4]=O → CC(S)C/[C:1](C)=N\[NH2:2].O=[C:4]=[O:3] (loss of carbon dioxide): broken C1–O3, C4–H5; formed N2–H5; barrier 207 ± 3 kJ/mol

C[C@@H](S)C[C@:1](C)(N=[NH:2])[O:3][CH:4]=O → CC(S)C/[C:1](C)=N/[NH2:2].O=[C:4]=[O:3] (loss of carbon dioxide): broken C1–O3, C4–H5; formed N2–H5; barrier 207 ± 3 kJ/mol

C[C@@H](S)C[C@:1](C)(N=[NH:2])[O:3]C=[O:4] → CC(S)C/[C:1](C)=N\[NH:2][O:4]C=[O:3] ([3,3] sigmatropic shift): broken C1–O3; formed N2–O4; barrier 209 ± 3 kJ/mol

* * *

CC(F)[C:2]#[C:1]C.FC(CCl)N[CH3:3] → C[C@@H](F)/[C:2](=[CH:1]\C)[CH2:3]N[C@H](F)CCl (addition): broken C3–H4; formed C1–H4, C2–C3; barrier 281 ± 9 kJ/mol

* * *

N=C1C[N:2]([OH:3])C=[CH:1]1 → N=C1C[N:2]=C[CH:1]1[OH:3] ([1,3] shift of a group): broken N2–O3; formed C1–O3; barrier 196 ± 9 kJ/mol

N=C1C[N:3]([OH:4])[CH:2]=[CH:1]1 → N=C1C[N:3]2[C@H:1]1[C@@H:2]2[OH:4] (rearrangement): broken N3–O4; formed C1–N3, C2–O4; barrier 214 ± 9 kJ/mol

O[N:2]1C=CC(=[NH:1])[CH2:3]1 → O/[N:2]=C/C=C1/[NH:1][CH2:3]1 ([1,5] shift of a group): broken N2–C3; formed N1–C3; barrier 260 ± 2 kJ/mol

N=C1CN([OH:3])[CH:2]=[CH:1]1 → N=C1CN2[CH:2]([CH2:1]1)[O:3]2 (rearrangement): broken O3–H4; formed C1–H4, C2–O3; barrier 293 ± 2 kJ/mol

ON1C=[CH:2]C(=[NH:1])C1 → ON1C=[C:2]=C([NH2:1])C1 ([1,3] hydrogen shift): broken C2–H3; formed N1–H3; barrier 313 ± 2 kJ/mol

N=C1C=[CH:1]N([OH:2])C1 → [NH-]C1=C[CH2:1][N+](=[O:2])C1 ([1,3] hydrogen shift): broken O2–H3; formed C1–H3; barrier 318 ± 9 kJ/mol

* * *

CS[N:1]1[O:2][CH2:3][N:4]=[N:5][CH:6]1Br → CS/[N:1]=[CH:6]\Br.[N:4]#[N:5].[O:2]=[CH2:3] (fragmentation): broken N1–O2, C3–N4, N5–C6; barrier 109 ± 3 kJ/mol

CSN1O[CH2:1]N=N[CH:2]1[Br:3] → CSN1O[CH:1]=NN=[CH:2]1.[BrH:3] (loss of hydrogen bromide): broken C1–H4, C2–Br3; formed Br3–H4; barrier 153 ± 3 kJ/mol

CS[N:1]1[O:2][CH2:3][N:4]=[N:5][CH:6]1Br → CS/[N:1]=[CH:6]/Br.[N:4]#[N:5].[O:2]=[CH2:3] (fragmentation): broken N1–O2, C3–N4, N5–C6; barrier 162 ± 9 kJ/mol

C[S:1][N:2]1OCN=[N:3][CH:4]1Br → Br/[CH:4]=[N:2]/OC[N+]#[N:3].C[S-:1] (fragmentation): broken S1–N2, N3–C4; barrier 223 ± 9 kJ/mol

BrC1N=NCO[N:3]1[S:2][CH3:1] → BrC1N=NCO[NH:3]1.[CH2:1]=[S:2] (fragmentation): broken C1–H4, S2–N3; formed N3–H4; barrier 256 ± 3 kJ/mol